Computed reactions, easiest found (gas phase, no zero-point energy; products apart; closed-shell steps only)

product, barrier, reaction energy (kJ/mol)

CCN1N[C@@H](Cl)[C@@]1(Cl)CC
CCN1N=CC1(Cl)CC.Cl	153 ± 3	64 ± 3
CC/N=C(/Cl)CC.N=CCl	237 ± 9	-42 ± 3
CC[NH+]1N[C-](Cl)C1(Cl)CC	338 ± 3	275 ± 3

B[C@@H](C)[C@@]1(N)CSC1=C=O
BCCC1(N)CSC1=C=O	111 ± 3	-2 ± 3
BC(C)C(N)=C=C=O.C=S	206 ± 9	84 ± 3

CC(N)/C=C\F
CC([NH3+])/[C-]=C\F	275 ± 2	260 ± 2
CC1C=CN1.F	281 ± 2	101 ± 2
C=CF.CC=N	353 ± 2	80 ± 2
C[C@@H]1N[C@H]1CF	356 ± 2	39 ± 2
C[C@@H]1N[C@@H]1CF	362 ± 2	42 ± 2

CC[C@@]1(CN)ON[C@@H]1C
CC=N.CCC(=O)CN	294 ± 9	-144 ± 3

S=C=CC1=NCCCC1
S=C=C=C1CCCCN1	190 ± 3	20 ± 3
SC1=CC12CCCC=N2	246 ± 3	131 ± 3
S=C/C=C1/CCC2CN12	350 ± 9	64 ± 3
S=C/C=C1\CCCC=N1	390 ± 3	-18 ± 3

CCNC1=CNNC(C)C1
CCNC1=C[NH2+]NC(C)[CH-]1	242 ± 3	201 ± 3
CCNC1=C[N-][NH2+]C(C)C1	256 ± 3	132 ± 3

CCC#CC(C)CN
C=N.CC=C=CCC	219 ± 2	104 ± 2
CCC1=CC(C)CN1	355 ± 2	-109 ± 2
C=N.CCC#CCC	430 ± 2	98 ± 2

C[C@@H]1CO[C@]12CS2
CC1CO/C1=C/S	179 ± 2	-3 ± 2
C[C@@H]1CO[C@H]1C=S	184 ± 2	16 ± 2
CC1=C(CS)OC1	206 ± 2	22 ± 2
CC1COCC1=S	237 ± 2	-75 ± 2
CC1CSCC1=O	246 ± 9	-160 ± 2
C=CC.O=C1CS1	252 ± 2	34 ± 2
CC1COC(=S)C1	278 ± 9	-132 ± 2